Isomers by computed energy, kcal/mol (gas phase, electronic energies; best shapes found)

C/C(Cl)=C/C(=N/O)C(C)F  0.0
C/C(Cl)=C\C(=[NH+]\[O-])C(C)F  8.1 ± 0.7
CC(Cl)=C=C(NO)C(C)F  25.1 ± 0.7

---

C[Si](C)(C)/C=C/CC(C=N)C(N)=O  0.0
C=CC(N/C=C\C(N)=O)[Si](C)(C)C  0.6 ± 0.9
C=CC(/N=C/CC(N)=O)[Si](C)(C)C  5.5 ± 0.9
C=CC(N/C=C\C(=N)O)[Si](C)(C)C  14.8 ± 0.9

---

CC(=O)[C@@H]1C=N[C@H](Br)CC1  0.0
C=CC(Br)N/C=C/C(C)=O  14.0 ± 0.7
CC(=O)C(C=N)C/C=C/Br  17.3 ± 0.7
C=CC(Br)/N=C/CC(C)=O  18.7 ± 0.7

---

BrC1CC=CS1  0.0
S=C/C=C\CBr  15.6 ± 0.4
S=C[C@@H]1C[C@@H]1Br  25.4 ± 0.4
BrC1C=C[CH-][SH+]1  52.6 ± 0.4

---

CC1=CCCCN1  0.0
C[C@@H]1CC=N[C@@H]1C  0.3 ± 0.5
C/C=C/CCC=N  16.3 ± 0.5
C/C=C\CCC=N  17.4 ± 0.5
C=CC(C)/N=C/C  18.9 ± 0.5
C=CNC(C)C=C  24.4 ± 0.5

---

C=N[Si@](O)(F)[C@H](C)NC(=S)Br  0.0
C=N[Si@@]1(F)O[C@@](S)(Br)N[C@H]1C  16.7 ± 0.8
C=N[Si@@]1(F)O[C@@]([S-])(Br)[NH2+][C@H]1C  34.0 ± 0.8

---

C=C(C)C(=C)C(=O)O  0.0
C=C=C(C)C=C(O)O  31.6 ± 0.3
C=C1C(C)=CC1(O)O  32.4 ± 0.3

---

CCC[C@@H](O)S[Si@@H](N)O  0.0
CCCC(O)SN[SiH2]O  35.1 ± 0.6
CCCC(O)S[SiH2]NO  89.2 ± 0.6

---

C[C@@H]1CN=C[C@H]1C=O  0.0
C=CCN/C=C\C=O  10.2 ± 0.6
C=CCC(C=N)C=O  17.3 ± 0.6
C=CC/N=C\C=C/O  27.2 ± 0.6

---

C[C@@H]1[C@H]([SiH3])C=N[C@@H]1C1CC1  0.0
C=C/C=C/CCC([SiH3])C=N  5.9 ± 0.7
C=CC(/N=C/C[SiH3])C1CC1  17.6 ± 0.7
C=CC(N/C=C/[SiH3])C1CC1  18.5 ± 0.7
C[C@@H]1[C@@H](C2CC2)N1/C=C/[SiH3]  28.4 ± 0.7